Computed activation energies (gas phase, no zero-point energy; relative to separate molecules; closed-shell steps only)

reaction, barrier (kcal/mol)
CC#CC(S)(CF)OC(C)=O -> CC#CC(=S)CF.CC(=O)O | 21 ± 1
CC#CC(S)(CF)OC(C)=O -> CC(=O)OC(C)=C=C(S)CF | 39 ± 1
CC#CC(S)(CF)OC(C)=O -> C/C=C1/SC1(CF)OC(C)=O | 60 ± 1
C=C(C#CCC)CNC -> C=C1/C(=C\CC)C1NC | 66 ± 2
C=C(C#CCC)CNC -> CC=C=C=C(C)CNC | 71 ± 1
C=C(C#CCC)CNC -> CCC1=C=C(C)CN1C | 81 ± 1
CC(=S)SSN.C[C@@]1(O)O[C@H]1F -> C[C@@]1(O[C@](C)(S)SSN)O[C@H]1F | 35 ± 1
C=C=C=CSS.CC1CCPO1 -> CC(=C=CSS)P1CCC(C)O1 | 27 ± 2
C=C(S)CCC=O -> OC1CCC(=S)C1 | 33 ± 1
C=C(S)CCC=O -> C=C1CCC(O)S1 | 37 ± 1
C=C(S)CCC=O -> C=COCC(=C)S | 49 ± 1
C=C(S)CCC=O -> S=C1CCCOC1 | 54 ± 1
C=C(S)CCC=O -> CC(=S)CCC=O | 56 ± 1
C=C(S)CCC=O -> OC1CC=C(S)C1 | 57 ± 1
C=C(S)CCC=O -> CC1(S)CC=CO1 | 61 ± 1
C=C(S)CCC=O -> C=C=S.CCC=O | 81 ± 1
O=C1CCCB1O -> C=CCC(=O)BO | 53 ± 1
O=C1CCCB1O -> CCCC(=O)B=O | 64 ± 1
O=C1CCCB1O -> OB1CCC=C1O | 71 ± 1
O=C1CCCB1O -> OB1OC12CCC2 | 72 ± 1
C=N[C@@H](C)OC[C@@H](C)[SiH3] -> C/C=N/C.CC([SiH3])C=O | 42 ± 1
C=N[C@@H](C)OC[C@@H](C)[SiH3] -> C/C=N\C.CC([SiH3])C=O | 53 ± 1
C=N[C@@H](C)OC[C@@H](C)[SiH3] -> C[C@@H]1NC[SiH2][C@H](C)CO1 | 87 ± 1
N/C(=C\[C@@H](O)CO)[Si@H](O)F -> N=C(/C=C/CO)[SiH](O)F.O | 42 ± 1
N/C(=C\[C@@H](O)CO)[Si@H](O)F -> C=O.N[C@@H](/C=C/O)[Si@H](O)F | 55 ± 1
N/C(=C\[C@@H](O)CO)[Si@H](O)F -> CO.N=C(/C=C/O)[SiH](O)F | 69 ± 1
N/C(=C\[C@@H](O)CO)[Si@H](O)F -> C=C(O)/C=C(\N)[SiH](O)F.O | 74 ± 1
N/C(=C\[C@@H](O)CO)[Si@H](O)F -> N[C@@H]([C@H]1OC[C@@H]1O)[Si@H](O)F | 78 ± 1
N/C(=C\[C@@H](O)CO)[Si@H](O)F -> NC(=C=CCO)[SiH](O)F.O | 80 ± 1
N/C(=C\[C@@H](O)CO)[Si@H](O)F -> N[C@H]([C@@H]1O[C@H]1CO)[Si@H](O)F | 81 ± 1
F[C@@]12CS[C@@H]1CCS2 -> FC1(CS)C=CCS1 | 60 ± 2
F[C@@]12CS[C@@H]1CCS2 -> C1CC2=C(CS2)S1.F | 64 ± 1
F[C@@]12CS[C@@H]1CCS2 -> C=C(F)SCCC=S | 69 ± 2
F[C@@]12CS[C@@H]1CCS2 -> C=C[C@H]1SC[C@@]1(F)S | 79 ± 1
F[C@@]12CS[C@@H]1CCS2 -> F[C@]12CS[C@H](CS1)C2 | 86 ± 1
F[C@@]12CS[C@@H]1CCS2 -> FC1=CSC1CCS | 87 ± 1
C=C1CC(=O)CC1N -> C=C(O)CC(=C)C=N | 48 ± 1
C=C1CC(=O)CC1N -> C=C1C=CC(=O)C1.N | 55 ± 1
C=C1CC(=O)CC1N -> C=C(N)C(=C)CC=O | 65 ± 1
C=C1CC(=O)CC1N -> C=C1C=C(O)CC1N | 74 ± 1
C=C1CC(=O)CC1N -> C=C1C[C@@]2(O)C[C@@H]1N2 | 74 ± 1
C=C1CC(=O)CC1N -> C=C(C=C=O)C(C)N | 80 ± 1
C=C1CC(=O)CC1N -> C[C@@]12CC(=O)[C@@H]1[C@H]2N | 83 ± 2
C=C1CC(=O)CC1N -> C=C(C=N)CC(C)=O | 97 ± 1
C=C1CC(=O)CC1N -> C=CCC(=O)CC=N | 104 ± 1
C[C@@H]1[C@H](C)N1C -> C=NC(C)CC | 65 ± 2
C=C[C@@](C)(CCl)[C@@H](O)OC -> C=CC(C)(C=O)CCl.CO | 45 ± 1
C=C[C@@](C)(CCl)[C@@H](O)OC -> CO[C@@H]1O[C@H](C)[C@@]1(C)CCl | 65 ± 1
C=C[C@@](C)(CCl)[C@@H](O)OC -> CO[C@@H]1OCC[C@@]1(C)CCl | 74 ± 1